Easiest reactions found, calculated (gas phase, electronic energies; reactants and products apart; closed-shell steps only; from a machine-learned potential)

From CP(C)C(CN)CCC#N

| product | barrier (kJ/mol) | reaction energy (kJ/mol) |
|---|---|---|
| C=C(CN)P(C)C.C=C=N | 296 ± 3 | +213 ± 3 |
| C=CCCC#N.CP(C)N | 348 ± 3 | +54 ± 3 |
| CP(C)[C@@H](CN)C[C@H]1C=N1 | 378 ± 9 | +190 ± 3 |
| CP(C)C1CC[C]NNC1 | 402 ± 3 | +266 ± 3 |
| CP(C)C(CN)CC=C=N | 404 ± 3 | +124 ± 3 |
| C=N.CP(C)CCCC#N | 446 ± 3 | +95 ± 3 |

* * *

From CC(=O)CC(CN)CCC(=O)O

| product | barrier (kJ/mol) | reaction energy (kJ/mol) |
|---|---|---|
| C[C@@]1(O)C[C@@H](CCC(=O)O)CN1 | 161 ± 4 | -6 ± 4 |
| C=C(CCC(=O)O)CC(C)=O.N | 288 ± 4 | +66 ± 4 |
| C.O=C(O)CCC1CNC(=O)C1 | 314 ± 4 | -34 ± 4 |
| CCC(CN)CC(C)=O.O=C=O | 341 ± 4 | -17 ± 4 |
| C=C=O.CC(CN)CCC(=O)O | 391 ± 4 | +125 ± 4 |
| C.NCC(C=C=O)CCC(=O)O | 413 ± 4 | +120 ± 4 |
| CC(C)=O.NC/C=C/CC(=O)O | 447 ± 4 | +105 ± 4 |
| C=N.CC(=O)CCCCC(=O)O | 452 ± 4 | +95 ± 4 |

* * *

From CC(N)C=O.SC1CC=CC1

| product | barrier (kJ/mol) | reaction energy (kJ/mol) |
|---|---|---|
| C[C@@H](N)[C@H](O)[C@H]1C=C[C@H](S)C1 | 136 ± 3 | -74 ± 3 |
| C/C(N)=C\O[C@@H]1CC[C@H](S)C1 | 164 ± 3 | -40 ± 3 |
| C[C@@H](C=O)N[C@H]1CC[C@@H](S)C1 | 244 ± 3 | -69 ± 3 |
| C[C@@H](C=O)N[C@@H]1CC[C@@H](S)C1 | 265 ± 3 | -71 ± 3 |
| C[C@@H](N)[C@H]1C[C@@H](S)C[C@H]1C=O | 283 ± 3 | -92 ± 3 |
| C[C@@H](N)[C@H](O)[C@H]1C=CC[C@H]1S | 305 ± 3 | -66 ± 3 |